Lowest calculated barriers found (electronic energies, gas phase; products apart, ions in contact; closed-shell steps only)

# C[C@@]1(C[SiH3])C[C@@H]1O

| product | barrier (kcal/mol) | reaction energy (kcal/mol) | kind |
|---|---|---|---|
| CC(/C=C/O)C[SiH3] | 69.0 ± 2.1 | -7.6 ± 0.5 |  |
| CC(C)(C=O)C[SiH3] | 69.3 ± 0.5 | -18.2 ± 0.5 |  |


# CCC(C)C(=N)N

| product | barrier (kcal/mol) | reaction energy (kcal/mol) | kind |
|---|---|---|---|
| C=C.CC=C(N)N | 60.1 ± 0.5 | +35.5 ± 0.5 | loss of ethylene |
| CCC(C)C#N.N | 65.4 ± 0.5 | +7.6 ± 0.5 | loss of ammonia |
| C[C@@H]1[C@@H](C)C1(N)N | 72.9 ± 0.5 | +21.8 ± 0.5 |  |
| CCC(C)=C=N.N | 83.0 ± 0.5 | +34.7 ± 0.5 | loss of ammonia |
| CCCC.N=C=N | 96.6 ± 0.5 | +22.7 ± 0.5 |  |
| CCCC.N#CN | 107.5 ± 0.5 | +19.3 ± 0.5 |  |


# CC(C)=NC(O)=S

| product | barrier (kcal/mol) | reaction energy (kcal/mol) | kind |
|---|---|---|---|
| CC1(C)N=C(O)S1 | 26.2 ± 0.5 | +5.5 ± 0.5 | ring closure (ring of 4) |
| CC(C)=NC(=O)S | 28.3 ± 0.5 | -3.0 ± 0.5 | [1,3] hydrogen shift |
| C=C(C)/N=C(/O)S | 29.2 ± 0.5 | +9.4 ± 0.5 | [1,5] hydrogen shift |
| CC(C)(O)N=C=S | 47.6 ± 0.5 | -2.9 ± 0.5 | [1,3] shift of a group |


# OCN=C=C1C=CC=[S+]1

| product | barrier (kcal/mol) | reaction energy (kcal/mol) | kind |
|---|---|---|---|
| C=O.N=C=C1C=CC=[S+]1 | 21.8 ± 0.6 | +4.0 ± 0.6 | loss of formaldehyde |
| O/C=N/C=C1\C=CC=[S+]1 | 59.2 ± 0.6 | -10.9 ± 0.6 | [1,3] hydrogen shift |
| [OH+]=CN=C=C1CC=CS1 | 74.3 ± 0.7 | +28.8 ± 0.6 | [1,5] hydrogen shift |